[4+2] cycloaddition, calculated barrier and reaction energy (electronic energies, gas phase; relative to separate molecules; ±0.8 kcal/mol)

barrier, reaction energy in kcal/mol
C=C/C=C/OC.C=C/C=C\SC → CO[C@@H]1C=CCC[C@H]1/C=C\SC: 26, -35
C=C/C=C/CC.C=CC(=C)OC → C=C[C@@H]1CC=C(OC)C[C@H]1CC: 26, -39
C=C(C)COC.c1c[nH]cn1 → COC[C@@]1(C)C[C@@H]2N=C[C@H]1N2: 30, -7
C=C(C)OC(C)=O.c1c[nH]cn1 → CC(=O)O[C@@]1(C)C[C@H]2C=N[C@@H]1N2: 30, -3
C=C/C=C/CCl.c1cc[nH]c1 → ClC[C@@H]1C=CC[C@@H]2C=CN[C@H]12: 31, -17
C=C/C=C/OC(F)(F)F.c1ccncc1 → FC(F)(F)O/C=C/[C@@H]1C[C@H]2C=C[C@@H]1C=N2: 32, -2